Computed reactions and their energies (gas phase, no zero-point energy; products apart; machine-learned potential)

reactant: C=CCS(C)=O
product: C=CCOSC
reaction energy: +22 ± 2 kJ/mol

reactant: C=CCS(C)=O
product: C=CC.C=S=O
reaction energy: +65 ± 2 kJ/mol

reactant: C=CCS(C)=O
product: C=C[CH-][S+](C)O
reaction energy: +96 ± 2 kJ/mol

reactant: C=CCS(C)=O
product: [CH2-]/C=C\[S+](C)O
reaction energy: +104 ± 2 kJ/mol

reactant: C=CCS(C)=O
product: C=CC[S+]([CH2-])O
reaction energy: +118 ± 2 kJ/mol

reactant: C=CCS(C)=O
product: C/C=C/S(C)=O
reaction energy: -7 ± 2 kJ/mol

reactant: C=CCS(C)=O
product: CC1[CH-][S+](C)O1
reaction energy: +222 ± 2 kJ/mol

reactant: C=CC(CF)S(C)=O
product: C/C=C/CF.C=S=O
reaction energy: +61 ± 2 kJ/mol

reactant: C=CC(CF)S(C)=O
product: C/C=C\CF.C=S=O
reaction energy: +68 ± 2 kJ/mol

reactant: C=CC(CF)S(C)=O
product: C=CC(CF)[S+]([CH2-])O
reaction energy: +117 ± 2 kJ/mol

reactant: C=CC(CF)S(C)=O
product: C=C[C-](CF)[S+](C)O
reaction energy: +93 ± 2 kJ/mol

reactant: C=CC(CF)S(C)=O
product: C=CC(=C)S(C)=O.F
reaction energy: +37 ± 2 kJ/mol

reactant: C=CC(CF)S(C)=O
product: CS(=O)C1(CF)CC1
reaction energy: +12 ± 2 kJ/mol

reactant: C=CC(CF)S(C)=O
product: C/C=C(\CF)S(C)=O
reaction energy: -8 ± 2 kJ/mol

reactant: C=CC(c1cccs1)S(C)=O
product: CSOC/C=C\c1cccs1
reaction energy: +11 ± 3 kJ/mol

reactant: C=CC(c1cccs1)S(C)=O
product: C/C=C/c1cccs1.C=S=O
reaction energy: +48 ± 3 kJ/mol

reactant: C=CC(c1cccs1)S(C)=O
product: C=C/C=C1\CC=CS1.C=S=O
reaction energy: +129 ± 3 kJ/mol

reactant: C=CC(c1cccs1)S(C)=O
product: [CH2-]/C=C(/c1cccs1)[S+](C)O
reaction energy: +94 ± 3 kJ/mol

reactant: C=CC(c1cccs1)S(C)=O
product: C=CC(c1cccs1)[S+]([CH2-])O
reaction energy: +123 ± 3 kJ/mol

reactant: C=CC(c1cccs1)S(C)=O
product: C#C.C[S+](O)[CH-]c1cccs1
reaction energy: +264 ± 3 kJ/mol

reactant: C#CC(C=C)S(C)=O
product: C=CC=C=COSC
reaction energy: -2 ± 2 kJ/mol

reactant: C#CC(C=C)S(C)=O
product: C=C=CC=C.C=S=O
reaction energy: +47 ± 3 kJ/mol

reactant: C#CC(C=C)S(C)=O
product: C#C/C=C/C.C=S=O
reaction energy: +47 ± 2 kJ/mol

reactant: C#CC(C=C)S(C)=O
product: [CH-]=C=C(C=C)[S+](C)O
reaction energy: +84 ± 2 kJ/mol

reactant: C#CC(C=C)S(C)=O
product: C#CC(C=C)[S+]([CH2-])O
reaction energy: +128 ± 2 kJ/mol

reactant: C#CC(C=C)S(C)=O
product: C#C.C=C=CS(C)=O
reaction energy: +163 ± 3 kJ/mol

reactant: C#CC(C=C)S(C)=O
product: C=C/C(=C/C=O)SC
reaction energy: -175 ± 2 kJ/mol

reactant: C#CC(C=C)S(C)=O
product: C=CC1C=CO[S+]1[CH2-]
reaction energy: -4 ± 3 kJ/mol

reactant: C=CC(CO)S(C)=O
product: CSOC/C=C/CO
reaction energy: +34 ± 2 kJ/mol

reactant: C=CC(CO)S(C)=O
product: C=C[CH-][S+](C)O.C=O
reaction energy: +192 ± 2 kJ/mol

reactant: C=CC(CO)S(C)=O
product: C/C=C\S(C)=O.C=O
reaction energy: +99 ± 2 kJ/mol

reactant: C=CC(CO)S(C)=O
product: C=C[C-](CO)[S+](C)O
reaction energy: +108 ± 2 kJ/mol

reactant: C=CC(CO)S(C)=O
product: C/C=C/S(C)=O.C=O
reaction energy: +88 ± 2 kJ/mol

reactant: C=CC(CO)S(C)=O
product: C=C=CCO.CSO
reaction energy: +141 ± 2 kJ/mol

reactant: C=CC(CO)S(C)=O
product: C=CC(CO)[S+]([CH2-])O
reaction energy: +134 ± 2 kJ/mol

reactant: C=CC(CO)S(C)=O
product: CC1OCC1S(C)=O
reaction energy: +39 ± 2 kJ/mol

reactant: C=CC(Cc1ccccc1)S(C)=O
product: C=C/C=C/c1ccccc1.CSO
reaction energy: +56 ± 4 kJ/mol

reactant: C=CC(Cc1ccccc1)S(C)=O
product: C=C[C-](Cc1ccccc1)[S+](C)O
reaction energy: +97 ± 4 kJ/mol

reactant: C=CC(Cc1ccccc1)S(C)=O
product: C/C=C(\Cc1ccccc1)S(C)=O
reaction energy: -8 ± 4 kJ/mol